Calculated relative energies of isomers, kcal/mol (gas phase, no zero-point energy; best shapes found; from a machine-learned potential, ±0.6 kcal/mol)

C=C=C1NCOC1=O  0.0
C=C=C(N=C)C(=O)O  3.8
C=C1C2=NCOC12O  72.4

---

C=C[C@]1([C@H](C)N)CO1  0.0
C=C[C@]1([C@@H](C)N)CO1  0.8
C=C=C(CO)C(C)N  1.8
C#C[C-](CO)C(C)[NH3+]  54.1